Lowest calculated barriers found (gas phase, electronic energies; products apart)

{"reactant": "O=C/C=C\\C(O)c1ccco1", "reactions_kcal_mol": [{"product": "O/C=C\\C=C(\\O)c1ccco1", "barrier": 32, "reaction_energy": -3, "error": 1, "type": "[1,5] hydrogen shift"}, {"product": "O[C@@H]1[C@@H]2C=CO[C@@H]3C=CO[C@]132", "barrier": 66, "reaction_energy": 31, "error": 2}, {"product": "O=CC[C@@H]1O[C@H]1c1ccco1", "barrier": 68, "reaction_energy": 10, "error": 1}, {"product": "O.O=C=C/C=C\\c1ccco1", "barrier": 79, "reaction_energy": 3, "error": 2, "type": "loss of water"}, {"product": "O=C/C=C\\C=O.c1ccoc1", "barrier": 82, "reaction_energy": 16, "error": 1}, {"product": "C=CC=O.O=Cc1ccco1", "barrier": 87, "reaction_energy": 10, "error": 1}]}